Easiest reactions found, calculated (gas phase, no zero-point energy; products apart; closed-shell steps only)

# C=C(O)C(CO)SC
- C/C(O)=C/CO.C=S: barrier 43.9 ± 0.6 kcal/mol   ΔE 24.0 ± 0.6 kcal/mol
- C/C(O)=C\CO.C=S: barrier 44.2 ± 0.6 kcal/mol   ΔE 27.6 ± 0.6 kcal/mol
- CS[C@@H]1CO[C@@]1(C)O: barrier 59.4 ± 0.6 kcal/mol   ΔE 3.3 ± 0.6 kcal/mol
- CSC(CO)C(C)=O: barrier 60.2 ± 0.6 kcal/mol   ΔE -12.2 ± 0.6 kcal/mol  ([1,3] hydrogen shift)
- C=C(O)C(=C)SC.O: barrier 70.5 ± 0.6 kcal/mol   ΔE 10.4 ± 0.6 kcal/mol  (loss of water)
- C=C=C(CO)SC.O: barrier 79.9 ± 0.6 kcal/mol   ΔE 29.4 ± 0.6 kcal/mol  (loss of water)
- C#CC(CO)SC.O: barrier 82.5 ± 0.6 kcal/mol   ΔE 31.1 ± 0.6 kcal/mol  (loss of water)
- C=C=O.CSCCO: barrier 90.4 ± 0.6 kcal/mol   ΔE 17.5 ± 0.6 kcal/mol  (loss of ketene)
- C=C(O)CSC.C=O: barrier 98.2 ± 0.6 kcal/mol   ΔE 19.4 ± 0.6 kcal/mol  (loss of formaldehyde)

* * *

# CNP(F)CC=S
- C/N=P\F.C=CS: barrier 33.8 ± 0.5 kcal/mol   ΔE 22.8 ± 0.5 kcal/mol
- CNP(F)/C=C\S: barrier 55.9 ± 0.5 kcal/mol   ΔE 1.8 ± 0.5 kcal/mol  ([1,3] hydrogen shift)
- CN/P=C\C=S.F: barrier 58.8 ± 0.5 kcal/mol   ΔE 35.9 ± 0.5 kcal/mol  (loss of hydrogen fluoride)
- C/N=P/CC=S.F: barrier 61.7 ± 0.5 kcal/mol   ΔE 46.4 ± 0.5 kcal/mol  (loss of hydrogen fluoride)
- FP1CC(S)CN1: barrier 62.4 ± 0.5 kcal/mol   ΔE -18.8 ± 0.5 kcal/mol
- CN1SCCP1F: barrier 66.3 ± 0.6 kcal/mol   ΔE -5.2 ± 0.5 kcal/mol

* * *

# CNOC(=O)CBr
- C=N.O=C(O)CBr: barrier 42.0 ± 0.5 kcal/mol   ΔE -19.1 ± 0.5 kcal/mol
- CNO/C(O)=C\Br: barrier 72.1 ± 0.5 kcal/mol   ΔE 23.9 ± 0.5 kcal/mol  ([1,3] hydrogen shift)
- CNOCC(=O)Br: barrier 89.0 ± 0.5 kcal/mol   ΔE 11.8 ± 0.5 kcal/mol

* * *

# ClC(Br)(Br)C12CN1S2
- C=NC(=S)C(Cl)(Br)Br: barrier 31.3 ± 2.1 kcal/mol   ΔE -30.1 ± 0.6 kcal/mol
- Cl[C@@]1(Br)N2C[C@@]21SBr: barrier 46.5 ± 2.1 kcal/mol   ΔE -9.9 ± 0.6 kcal/mol
- SC1(C(Cl)(Br)Br)C=N1: barrier 54.8 ± 2.1 kcal/mol   ΔE -9.9 ± 0.6 kcal/mol
- ClC(Br)(Br)[C@@]12N[C@@H]1S2: barrier 64.0 ± 0.6 kcal/mol   ΔE 7.7 ± 0.6 kcal/mol